Ring closure (ring of 6), calculated (gas phase, no zero-point energy; closed-shell steps only)

barrier, reaction energy in kcal/mol
C=C(/C=N/C(=C)CC)CO | CCC1=NC=C(CO)CC1 | 54.6 ± 2.1 | -18.7 ± 0.7
C=CC#CC(C)(N)F | CC1(F)[C-]=C=CC[NH2+]1 | 72.1 ± 0.6 | +65.9 ± 0.6
C=C/N=N\C(=O)Cl | ClC1=NN=CCO1 | 30.3 ± 0.6 | -6.7 ± 0.5
N=NC(NO)SC#CCl | ONC1[N-]NC(Cl)=C=[S+]1 | 14.0 ± 0.7 | -6.7 ± 0.7